Calculated reactions, lowest barriers found (gas phase, no zero-point energy; reactants and products apart; closed-shell steps only; machine-learned potential)

CC(=O)C1CN(C)O1

| product | reaction energy (kcal/mol) | barrier (kcal/mol) | kind |
|---|---|---|---|
| C=NC.CC(=O)C=O | -23.2 ± 0.6 | 36.9 ± 2.1 | retro-[2+2] cycloaddition |
| C/C(O)=C1/CN(C)O1 | +12.4 ± 0.6 | 70.1 ± 0.6 | [1,3] hydrogen shift |
| C=C(O)C1CN(C)O1 | +11.6 ± 0.6 | 70.3 ± 0.6 | [1,3] hydrogen shift |

* * *

CC[C@@]1(F)C(=O)CC[C@H]1C

| product | reaction energy (kcal/mol) | barrier (kcal/mol) | kind |
|---|---|---|---|
| CCC1=C(C)CCC1=O.F | +1.8 ± 0.7 | 55.9 ± 0.7 | loss of hydrogen fluoride |

* * *

CC1(C)CNN=C1CO

| product | reaction energy (kcal/mol) | barrier (kcal/mol) | kind |
|---|---|---|---|
| CC(C)(C=N)C(=N)CO | -3.4 ± 0.6 | 68.0 ± 2.1 |  |
| CC1(C)CN=[NH+][C-]1CO | +26.3 ± 0.6 | 69.0 ± 0.6 | [1,2] hydrogen shift |
| CC1(C)CNN/C1=C/O | +14.7 ± 0.6 | 74.7 ± 0.6 | [1,3] hydrogen shift |
| C=[NH+][N-]C(CO)=C(C)C | +39.1 ± 0.6 | 75.2 ± 0.7 | ring opening |
| C=O.CC1(C)C=NNC1 | +23.4 ± 0.6 | 76.5 ± 2.1 | loss of formaldehyde |
| C.CC1=C(CO)N=NC1 | +19.4 ± 0.6 | 82.2 ± 0.6 | loss of methane |
| C=C1N=NCC1(C)C.O | +13.7 ± 0.6 | 91.8 ± 0.6 | loss of water |

* * *

CC1(Cc2ccccc2)OCCO1

| product | reaction energy (kcal/mol) | barrier (kcal/mol) | kind |
|---|---|---|---|
| C=C1C=CC=CC1.C=C1OCCO1 | +57.6 ± 0.6 | 81.2 ± 0.5 |  |
| C1=CC2CC3(CC2=CC1)OCCO3 | +22.6 ± 0.5 | 102.1 ± 0.5 |  |

* * *

CC1(C)CNC=C1OCF

| product | reaction energy (kcal/mol) | barrier (kcal/mol) | kind |
|---|---|---|---|
| CC1(C)C=[NH+][CH-]C1OCF | +27.7 ± 0.7 | 61.3 ± 0.7 | hydrogen shift |
| C=[NH+][CH-]C(OCF)=C(C)C | +34.4 ± 0.7 | 73.8 ± 2.1 | ring opening |
| C.CC1=C(OCF)C=NC1 | +11.4 ± 0.7 | 77.2 ± 0.7 | loss of methane |
| C[C@@]12CNC[C@]1(OCF)C2 | +6.9 ± 0.7 | 91.9 ± 2.1 |  |

* * *

CCNC#CN(C)CC

| product | reaction energy (kcal/mol) | barrier (kcal/mol) | kind |
|---|---|---|---|
| C=C.CCN(C)C=C=N | +10.8 ± 0.7 | 48.4 ± 0.6 | loss of ethylene |
| C=C.CCNC=C=NC | +10.4 ± 0.7 | 49.2 ± 0.7 | loss of ethylene |
| CC/N=C\[C]N(C)CC | +4.5 ± 0.6 | 68.0 ± 0.7 | [1,2] hydrogen shift |
| C=C.CCNC#CNC | +22.9 ± 0.6 | 76.6 ± 0.6 | loss of ethylene |
| C.C=NC#CN(C)CC | +17.6 ± 0.6 | 90.6 ± 2.1 | loss of methane |

* * *

CC([O-])C(=O)O

| product | reaction energy (kcal/mol) | barrier (kcal/mol) | kind |
|---|---|---|---|
| [CH2-]C(O)C(=O)O | +22.7 ± 0.3 | 38.0 ± 0.2 | [1,3] hydrogen shift |
| C/C(O)=C(\[O-])O | +2.4 ± 0.3 | 44.9 ± 0.3 | [1,2] hydrogen shift |
| C/C(O)=C(/[O-])O | -0.1 ± 0.3 | 46.2 ± 0.3 | [1,2] hydrogen shift |
| CO/C=C(/[O-])O | +17.0 ± 0.2 | 48.7 ± 2.0 | [1,2] shift of a group |

* * *

C1=NPNCS1.NC[C@@H]1O[C@H]1N

| product | reaction energy (kcal/mol) | barrier (kcal/mol) | kind |
|---|---|---|---|
| N[C@@H]1O[C@H]1CN[C@@H]1NPNCS1 | -8.1 ± 0.8 | 43.5 ± 0.8 | addition |
| NCCC(N)OP1N=CSCN1 | -52.9 ± 0.8 | 55.6 ± 0.9 |  |